Calculated reaction energies (electronic energies, gas phase; relative to separate molecules; from a machine-learned potential, ±1 kcal/mol)

# C=CCC(O)=S.CN1C=C(C(=O)Br)O1
- C=CCC(=O)S[C@H]1[C@H](C(=O)Br)ON1C: energy change -23.5 kcal/mol
- CN1OC2=C(Br)OC[C@H](CC(O)=S)[C@H]21: energy change -9.7 kcal/mol